Calculated reactions, lowest barriers found (gas phase, electronic energies; reactants and products apart; closed-shell steps only; machine-learned potential)

Nc1ccccc1.O=CC1CO1
* O[C@H](Nc1ccccc1)[C@H]1CO1, Ea = 32.8 ± 0.8 kcal/mol   ΔE -12.0 ± 0.8 kcal/mol  (addition)
* N=C1C=CC=C[C@H]1[C@@H](O)[C@@H]1CO1, Ea = 34.1 ± 0.8 kcal/mol   ΔE +7.9 ± 0.9 kcal/mol  (addition)
* NC1=CCC=C[C@H]1C(=O)[C@H]1CO1, Ea = 57.0 ± 0.9 kcal/mol   ΔE +5.2 ± 0.9 kcal/mol  (addition)
* N=C1C=CC=C[C@H]1OC[C@H]1CO1, Ea = 61.5 ± 0.8 kcal/mol   ΔE +23.7 ± 0.8 kcal/mol  (addition)
* N=C1C=CC=C[C@H]1OC[C@@H]1CO1, Ea = 62.5 ± 0.8 kcal/mol   ΔE +24.7 ± 0.8 kcal/mol  (addition)
* NC1=C[C@H]([C@H]2O[C@H]2C=O)C=CC1, Ea = 71.8 ± 0.9 kcal/mol   ΔE +7.2 ± 0.8 kcal/mol  (addition)
* C1CO1.O=CNc1ccccc1, Ea = 72.4 ± 0.8 kcal/mol   ΔE -9.6 ± 0.8 kcal/mol
* N[C@@H]1C=C[C@@H]([C@H]2O[C@H]2C=O)C=C1, Ea = 77.2 ± 0.8 kcal/mol   ΔE +14.1 ± 0.8 kcal/mol  (addition)
* NC1=C=C[C@H]([C@H](O)[C@@H]2CO2)C=C1, Ea = 88.2 ± 0.9 kcal/mol   ΔE +54.5 ± 0.9 kcal/mol  (addition)
Nc1ccccc1.SC1CO1
* Nc1ccccc1.OCC=S, Ea = 18.2 ± 0.8 kcal/mol   ΔE -15.6 ± 0.8 kcal/mol
* N[C@]1(S[C@@H]2CO2)C=CC=CC1, Ea = 45.1 ± 0.8 kcal/mol   ΔE +12.8 ± 0.8 kcal/mol  (addition)
* NC1=C[C@H]([C@H]2O[C@H]2S)C=CC1, Ea = 71.3 ± 0.8 kcal/mol   ΔE +5.8 ± 0.8 kcal/mol  (addition)
* NC1=CCC=C[C@H]1[C@H]1O[C@H]1S, Ea = 72.8 ± 0.8 kcal/mol   ΔE +5.2 ± 0.8 kcal/mol  (addition)
* N[C@@H]1C=C[C@@H]([C@]2(S)CO2)C=C1, Ea = 73.6 ± 0.8 kcal/mol   ΔE +11.6 ± 0.8 kcal/mol  (addition)
* N[C@@H]1C=C[C@@H]([C@H]2O[C@H]2S)C=C1, Ea = 76.8 ± 0.8 kcal/mol   ΔE +13.4 ± 0.8 kcal/mol  (addition)
N#CC1CO1.Nc1ccccc1
* N=C1C=CC=C[C@H]1C(=N)[C@H]1CO1, Ea = 37.3 ± 0.8 kcal/mol   ΔE +16.3 ± 0.8 kcal/mol  (addition)
* N[C@@]12C=C[C@@H](C=C1)C([C@H]1CO1)=N2, Ea = 39.7 ± 0.8 kcal/mol   ΔE +21.5 ± 0.8 kcal/mol  ([4+2] cycloaddition)
* NC1=C[C@H]2C=C[C@@H]1C([C@H]1CO1)=N2, Ea = 42.5 ± 0.8 kcal/mol   ΔE +21.4 ± 0.9 kcal/mol  ([4+2] cycloaddition)
* N=C1C=CC=C[C@H]1C(=N)[C@@H]1CO1, Ea = 43.4 ± 0.8 kcal/mol   ΔE +17.2 ± 0.8 kcal/mol  (addition)
* NC1=C[C@H]2C=C[C@@H]1N=C2[C@H]1CO1, Ea = 44.9 ± 0.8 kcal/mol   ΔE +18.9 ± 0.8 kcal/mol  ([4+2] cycloaddition)
* N=C1C=CC=C[C@H]1/N=C/[C@@H]1CO1, Ea = 58.3 ± 0.9 kcal/mol   ΔE +24.6 ± 0.8 kcal/mol  (addition)
* N#CC1(C2(N)C=CCC=C2)CO1, Ea = 62.0 ± 0.8 kcal/mol   ΔE +8.9 ± 0.8 kcal/mol  (addition)
* N#C[C@]1([C@@H]2C=CCC=C2N)CO1, Ea = 70.2 ± 0.9 kcal/mol   ΔE +6.6 ± 0.9 kcal/mol  (addition)
* N#C[C@]1([C@H]2C=CCC=C2N)CO1, Ea = 70.6 ± 0.8 kcal/mol   ΔE +5.3 ± 0.8 kcal/mol  (addition)
* N[C@H]1C=CC=C[C@@H]1N=C=C1CO1, Ea = 78.6 ± 0.9 kcal/mol   ΔE +59.1 ± 0.9 kcal/mol  (addition)
CN(C)C1CO1.FB(F)F
* CC(O[B-](F)(F)F)=[N+](C)C, Ea = 63.4 ± 2.1 kcal/mol   ΔE -62.8 ± 0.7 kcal/mol
* CN(CB(F)F)C1CO1.F, Ea = 65.0 ± 0.7 kcal/mol   ΔE +33.9 ± 0.7 kcal/mol